Computed activation energies (gas phase, electronic energies)

reactant: C[CH:1]([N:2]=[NH:3])[S:4]CNO
product: C[CH-:1][SH+:4]CNO.[N:2]#[N:3]
bonds: broken C1–N2, N3–H5; formed S4–H5
barrier: 26.5 ± 0.6 kcal/mol

reactant: CC(N=N)[S:1][CH2:2][NH:3][OH:4]
product: CC(N=N)[S:1][NH:3][CH2:2][OH:4]
bonds: broken S1–C2, N3–O4; formed S1–N3, C2–O4
barrier: 60.5 ± 0.6 kcal/mol

reactant: CC(N=N)S[CH2:1][NH:2][OH:3]
product: CC(N=N)S[CH:1]=[NH:2].[OH2:3]
bonds: broken C1–H4, N2–O3; formed O3–H4
barrier: 61.0 ± 0.6 kcal/mol

reactant: CC(N=N)S[CH2:1][NH:2][OH:3]
product: CC(N=N)S[CH3:1].[NH:2]=[O:3]
bonds: broken C1–N2, O3–H4; formed C1–H4
barrier: 107.3 ± 0.6 kcal/mol

reactant: C[C@@H]1[C@H]2[C:2](=[CH:3]2)C[PH:1]1
product: C[C@@H]1[C@H]2[C@:2]3(C[P:1]13)[CH2:3]2
bonds: broken P1–H4; formed P1–C2, C3–H4
barrier: 43.6 ± 2.1 kcal/mol

reactant: C[C@H:1]1[PH:2][CH2:3]C2=C[C@H:4]21
product: C1=[CH:4]C1=[CH2:3].C[CH:1]=[PH:2]
bonds: broken C1–C4, P2–C3
barrier: 50.4 ± 0.5 kcal/mol

reactant: CS[C:1](C)([F:2])[CH2:3][SiH3]
product: CS/[C:1](C)=[CH:3]/[SiH3].[FH:2]
bonds: broken C1–F2, C3–H4; formed F2–H4
barrier: 50.9 ± 0.5 kcal/mol

reactant: CS[C:1](C)([F:2])[CH2:3][SiH3]
product: CS/[C:1](C)=[CH:3]\[SiH3].[FH:2]
bonds: broken C1–F2, C3–H4; formed F2–H4
barrier: 51.0 ± 0.5 kcal/mol

reactant: CS[C:1](C[SiH3])([CH3:2])[F:3]
product: CS[C:1](C[SiH3])=[CH2:2].[FH:3]
bonds: broken C1–F3, C2–H4; formed F3–H4
barrier: 51.7 ± 0.5 kcal/mol

reactant: C[S:1][C:2](F)(C[SiH3])[CH3:3]
product: C[SH:1].F[C:2](C[SiH3])=[CH2:3]
bonds: broken S1–C2, C3–H4; formed S1–H4
barrier: 69.2 ± 0.6 kcal/mol

reactant: C[C:3](C[SiH3])([S:2][CH3:1])[F:4]
product: C[C:3](C[SiH3])=[S:2].[CH3:1][F:4]
bonds: broken C1–S2, C3–F4; formed C1–F4
barrier: 84.3 ± 0.5 kcal/mol